Isomers, calculated energies in kcal/mol (gas phase, electronic energies; best shapes found)

CCC(=P)CN < C=C(P)CCN < NCC1(P)CC1
0.0, 1.5 ± 0.4, 7.2 ± 0.4

N#CN1CC(=O)O1 < N#CC(=O)CN=O < O=NC1=NCC1=O < O=C1CN2ON=C12
0.0, 11.0 ± 0.5, 32.7 ± 2.1, 75.1 ± 0.5

C[SiH2]OC[N+](=O)[O-] < [SiH3]ON1COCO1 < O=NOCOC[SiH3] < O=[N+]([O-])COC[SiH3] < [O-]/[N+](O)=C\OC[SiH3]
0.0, 27.0 ± 0.5, 45.5 ± 0.5, 47.6 ± 0.5, 63.2 ± 0.5

C/C(=N\S)N(C)C < C/N=C(\C)N(C)S < CC(N[S-])=[N+](C)C < C=C([N-]S)[NH+](C)C
0.0, 2.8 ± 0.5, 5.4 ± 0.5, 41.5 ± 0.5

CC(=O)CCOCCC(=O)O < C/C(O)=C/COCCC(=O)O < C=COCCC(O)OC(C)=O
0.0, 8.6 ± 0.4, 12.6 ± 0.4

C=C(C)COCCl < C/C=C/COCCl < CC/C=C/OCCl < C=CCCOCCl < ClCOCC1CC1
0.0, 1.7 ± 0.5, 1.8 ± 0.5, 3.5 ± 0.5, 8.4 ± 0.5